Computed reactions, easiest found (electronic energies, gas phase; reactants and products apart; machine-learned potential)

product, barrier, reaction energy (kcal/mol)

# C#CC(O)[SiH3].CC1OC(=O)S1
C#C[C@H](O)[SiH2]O[C@H]1O[C@H](C)S1	40.7 ± 0.8	-19.3 ± 0.8  (addition)
C[C@H]1O[C@](O)(C=C=C(O)[SiH3])S1	41.0 ± 0.8	-4.3 ± 0.8  (addition)
C[C@H]1O[C@@](O)(C=C=C(O)[SiH3])S1	44.2 ± 0.8	-1.6 ± 0.8  (addition)
C[C@H]1OC=C([C@H](O)[SiH3])C(=O)S1	57.9 ± 0.8	-42.2 ± 0.8
C#C[C@H]([SiH3])OS[C@H](C)OC=O	77.9 ± 2.1	6.4 ± 0.8

---

# O[C@]1(Cl)C[C@H](S)C=N1
Cl.OC1=NC=C(S)C1	29.0 ± 0.6	10.1 ± 0.6  (loss of hydrogen chloride)
Cl.O=C1CC(S)C=N1	32.2 ± 0.6	5.0 ± 0.6  (loss of hydrogen chloride)
N=CC(S)CC(=O)Cl	46.6 ± 0.6	0.8 ± 0.6
O[C@]1(Cl)C[C@@H]2S[C@@H]2N1	57.4 ± 0.6	5.7 ± 0.6

---

# C#C/C(O)=C\F.COCC(N)F
C=C=C(O)[C@H](F)N[C@@H](F)COC	44.7 ± 0.9	-25.1 ± 0.8  (addition)

---

# CN/C(F)=C1/COOO1
CN/C(F)=C(/C=O)OO	29.5 ± 2.1	-62.3 ± 0.6

---

# C=C(N)C(S)Cl.O=NC(O)F
N/C(CONC(O)F)=C(\S)Cl	26.8 ± 0.8	-25.2 ± 0.8  (addition)
[NH2+]=C(CO[N-][C@H](O)F)[C@H](S)Cl	34.6 ± 2.1	32.9 ± 0.8  (addition)

---

# C=C(N)C1SCCS1
C/C(N)=C\SCC=S	46.8 ± 0.6	13.7 ± 0.6
CC(=N)C1SCCS1	64.6 ± 0.6	-3.2 ± 0.6  ([1,3] hydrogen shift)
C=C([NH3+])[C-]1SCCS1	65.8 ± 0.6	51.1 ± 0.6  ([1,3] hydrogen shift)
CC(N)=C1SCCS1	69.5 ± 0.6	-4.9 ± 0.6  ([1,3] hydrogen shift)
[CH-]=C([NH3+])C1SCCS1	72.5 ± 0.6	64.5 ± 0.6  ([1,3] hydrogen shift)
C=C1NCCSC1S	74.3 ± 0.6	7.4 ± 0.6
N[C@]12CCCS[C@H]1S2	75.4 ± 0.6	-1.3 ± 0.6
C=CSC(S)C(=C)N	76.5 ± 0.6	21.3 ± 0.6
C=C=N.[CH-]1SCC[SH+]1	90.5 ± 0.6	85.3 ± 0.6